Calculated reaction path (electronic energies, gas phase; machine-learned potential, ±0.7 kcal/mol)

C=N[C@@](C)(CN)[C@@H](O)CS → C[C@@]1(CN)NCSC[C@@H]1O

24
reactant, positions in Å
C 2.23 -0.01 -1.10
N 1.04 -0.36 -0.85
C 0.18 0.48 -0.01
C 0.86 1.69 0.63
C -0.91 1.00 -0.95
N -1.82 -0.07 -1.37
C -0.42 -0.39 1.14
O -1.71 0.10 1.48
C -0.50 -1.90 0.91
S 1.03 -2.82 1.25
H 2.71 0.88 -0.68
H 2.83 -0.63 -1.75
H 1.73 1.40 1.21
H 0.14 2.16 1.30
H 1.16 2.43 -0.12
H -0.40 1.49 -1.79
H -1.49 1.75 -0.42
H -1.30 -0.77 -1.88
H -2.52 0.30 -2.00
H 0.19 -0.23 2.03
H -2.26 -0.08 0.71
H -1.21 -2.28 1.63
H -0.85 -2.15 -0.09
H 1.66 -2.50 0.12

24
transition state, 32.5 kcal/mol above the reactant
C 2.43 -0.22 -0.04
N 1.34 -0.11 -0.72
C 0.14 0.57 -0.21
C 0.46 2.03 0.09
C -0.94 0.52 -1.29
N -1.68 -0.74 -1.31
C -0.27 -0.15 1.12
O -1.51 0.38 1.54
C -0.32 -1.69 1.15
S 0.91 -2.70 0.25
H 2.64 0.45 0.78
H 3.16 -0.95 -0.36
H 1.32 2.13 0.75
H -0.40 2.48 0.59
H 0.67 2.57 -0.83
H -0.45 0.77 -2.24
H -1.65 1.32 -1.08
H -1.05 -1.54 -1.35
H -2.28 -0.78 -2.11
H 0.47 0.17 1.85
H -2.17 -0.07 1.01
H -0.26 -1.95 2.21
H -1.31 -1.99 0.81
H 1.13 -1.00 -1.22

24
product, -14.8 kcal/mol relative to the reactant
C 2.20 -0.80 -0.07
N 1.16 -0.28 -0.90
C 0.14 0.52 -0.20
C 0.70 1.92 0.04
C -1.05 0.68 -1.14
N -1.92 -0.50 -1.20
C -0.28 -0.10 1.17
O -1.60 0.25 1.52
C -0.09 -1.61 1.22
S 1.66 -2.09 1.14
H 2.66 0.02 0.49
H 2.97 -1.27 -0.68
H 1.64 1.87 0.59
H -0.00 2.50 0.63
H 0.89 2.42 -0.91
H -0.65 0.97 -2.12
H -1.66 1.51 -0.78
H -1.45 -1.28 -1.63
H -2.72 -0.30 -1.79
H 0.35 0.34 1.95
H -2.16 -0.15 0.84
H -0.46 -1.97 2.18
H -0.66 -2.10 0.44
H 0.72 -1.05 -1.40

Changing bonds at start, saddle and product (Å; atoms numbered as listed): S10–H24 1.33, 2.26, 2.90; C1–S10 3.85, 2.93, 1.84; N2–H24 2.43, 1.04, 1.01